Computed reactions, easiest found (electronic energies, gas phase; products apart; closed-shell steps only; from a machine-learned potential, ±3 kJ/mol)

From C=N[C@@]1(C[Si@@H](N)O)C=CC1

| product | reaction energy (kJ/mol) | barrier (kJ/mol) | kind |
|---|---|---|---|
| C=C/C=C(\C[SiH](N)O)N=C | -66 | 137 | ring opening |
| O[Si@H]1C[C@@]2(C=CC2)NCN1 | -19 | 249 |  |
| C=N[C@]12CC[C@H]1O[Si@H](N)C2 | -39 | 263 |  |
| CN1[C@H]2C=C[C@]21C[Si@@H](N)O | +118 | 269 |  |
| C=N[C@]12CC[C@H]1N[Si@@H](O)C2 | -53 | 271 |  |
| C/N=C1/C=CC1.C=[Si](N)O | +183 | 276 |  |
| C=NC1=CCC1.C=[Si](N)O | +182 | 306 |  |

From C[BH-](C)/[O+]=C(/C)CC#N

| product | reaction energy (kJ/mol) | barrier (kJ/mol) | kind |
|---|---|---|---|
| C[BH-]1CC(=N)CC(C)=[O+]1 | -48 | 364 |  |
| C=C=O.CBC.CC#N | +136 | 394 |  |

From CC=C=C1[C@@H]2N[C@@H]2[C@]1(C)Cl

| product | reaction energy (kJ/mol) | barrier (kJ/mol) | kind |
|---|---|---|---|
| C=C(Cl)[C@H]1N[C@H]1C#CCC | -31 | 222 |  |
| CC#CC1=C(C)[C@H]2N[C@@H]12.Cl | +92 | 243 | loss of hydrogen chloride |
| CC#CC1=C[C@H](N)[C@]1(C)Cl | -92 | 249 |  |
| C/C=C\[C@]12[C@H]3[C@H](N31)[C@]2(C)Cl | -1 | 344 |  |

From C=NC(CC)NPC

| product | reaction energy (kJ/mol) | barrier (kJ/mol) | kind |
|---|---|---|---|
| C/N=C/NPC.C=C | +67 | 226 | loss of ethylene |
| C=N.CC/C=N\PC | +89 | 242 |  |
| C=NC(N)CC.C=P | +145 | 275 |  |